Easiest reactions found, calculated (gas phase, no zero-point energy; relative to separate molecules; products apart, ions in contact; from a machine-learned potential)

# C[C@]12C[C@](O)(O1)S[C@H](Br)O2

| product | barrier (kJ/mol) | reaction energy (kJ/mol) | kind |
|---|---|---|---|
| CC(=O)CC(O)=S.O=CBr | 128 ± 3 | -32 ± 3 |  |
| CC1(C)OC(=O)SC(Br)O1 | 309 ± 3 | -92 ± 3 |  |


# CNS[C@H](C)[C@H](C)N

| product | barrier (kJ/mol) | reaction energy (kJ/mol) | kind |
|---|---|---|---|
| C=CC(C)N.C[NH2+][S-] | 193 ± 2 | 156 ± 2 |  |
| CNS[C-](C)C(C)[NH3+] | 279 ± 2 | 227 ± 2 | [1,3] hydrogen shift |
| C.CNSC(C)C=N | 374 ± 9 | 67 ± 2 | loss of methane |


# C=C1C(=O)C1P.O=C1PC=C1O

| product | barrier (kJ/mol) | reaction energy (kJ/mol) | kind |
|---|---|---|---|
| C[C@]1([C@@]2(O)C=PC2=O)C(=O)[C@@H]1P | 70 ± 4 | -134 ± 4 | addition |
| O=C1[C@H](C[C@@]2(O)C=PC2=O)[C@@H]1P | 77 ± 4 | -131 ± 4 | addition |
| C=C1[C@H](P)[C@]1(O)[C@H]1PC(=O)C1=O | 85 ± 4 | -123 ± 4 | addition |
| O=C1P[C@H]2CC3=C(O[C@@]12O)[C@@H]3P | 99 ± 4 | -34 ± 4 | [4+2] cycloaddition |
| O=C1P[C@H](C[C@@H]2C(=O)[C@@H]2P)C1=O | 107 ± 4 | -153 ± 4 | addition |
| C[C@]1([C@H]2PC(=O)C2=O)C(=O)[C@@H]1P | 118 ± 4 | -158 ± 4 | addition |


# CN([C@](C)(N)Br)[C@@]1(C)CO1

| product | barrier (kJ/mol) | reaction energy (kJ/mol) | kind |
|---|---|---|---|
| C[C@H](C=O)N(C)[C@](C)(N)Br | 184 ± 3 | -49 ± 3 |  |
| C=C(N)[NH+](C)C1(C)CO1.[Br-] | 298 ± 3 | 129 ± 3 | loss of bromide |